Isomers by computed energy, kcal/mol (gas phase, electronic energies; best shapes found; ±0.7 kcal/mol)

isomer,energy
CC(=O)N1[C@@H](F)CS[C@H]1O,0.0
C/C(O)=N\C(F)CSC=O,12.1
CC(=O)N1OCSCC1F,45.4
C/C(O)=N/OCS/C=C/F,65.8
C=C(O)N1OCSCC1F,71.7

---

isomer,energy
CNC(O)=C=C(C)/N=C\O,0.0
CNC(O)=C=C(C)/N=C/O,2.5
CNC#C/C(C)=N\C(O)O,7.9
CNC#CC(C)(O)/N=C/O,11.0